Computed reactions, easiest found (electronic energies, gas phase; reactants and products apart; closed-shell steps only; machine-learned potential)

# C/C=C\[SiH3].CN(C)C

| product | barrier (kcal/mol) | reaction energy (kcal/mol) | kind |
|---|---|---|---|
| C=CC[SiH3].CN(C)C | 38.8 ± 0.6 | +0.3 ± 0.6 | hydrogen shift, carried by another molecule |
| [CH2-]/C=C\[SiH2][N+](C)(C)C.[H][H] | 46.7 ± 0.6 | +31.8 ± 0.6 |  |
| CC[CH-][SiH2][N+](C)(C)C | 52.8 ± 0.6 | +4.6 ± 0.6 | addition |
| C.C/C=C\[SiH2]N(C)C | 80.0 ± 0.6 | -28.1 ± 0.6 |  |
| C/C=C\[SiH2]CN(C)C.[H][H] | 82.0 ± 0.6 | +7.7 ± 0.6 |  |
| CC(C[SiH3])CN(C)C | 83.2 ± 0.6 | -23.5 ± 0.6 | addition |

# C=C(C)NC(C)=O.CP(C)C

| product | barrier (kcal/mol) | reaction energy (kcal/mol) | kind |
|---|---|---|---|
| C=C(C)/N=C(/C)O[PH](C)(C)C | 33.2 ± 0.8 | +21.2 ± 0.8 | addition |
| C=C(C)NC(C)(O)CP(C)C | 73.1 ± 0.8 | +3.0 ± 0.8 | addition |
| C=C(C)N.CC(=O)CP(C)C | 79.9 ± 0.8 | +9.6 ± 0.8 |  |

# C/C=C\SC.CP(C)C

| product | barrier (kcal/mol) | reaction energy (kcal/mol) | kind |
|---|---|---|---|
| CS[C@H](C)[C@@H](C)P(C)C | 84.4 ± 2.1 | -20.8 ± 0.6 |  |
| CSCC(C)CP(C)C | 87.6 ± 0.6 | -20.9 ± 0.6 | addition |
| CCC(CP(C)C)SC | 91.6 ± 0.7 | -20.3 ± 0.6 | addition |

# C=CC.CP(C)C

| product | barrier (kcal/mol) | reaction energy (kcal/mol) | kind |
|---|---|---|---|
| CC(C)CP(C)C | 88.5 ± 0.5 | -23.0 ± 0.5 | addition |
| CCCCP(C)C | 91.8 ± 0.6 | -22.0 ± 0.5 | addition |

# C/C=C/CC#N.CP(C)C

| product | barrier (kcal/mol) | reaction energy (kcal/mol) | kind |
|---|---|---|---|
| C.C/C=C/C(C#N)P(C)C | 90.5 ± 0.7 | -4.5 ± 0.7 |  |

# C=C(C)C(=C)C.CP(C)C

| product | barrier (kcal/mol) | reaction energy (kcal/mol) | kind |
|---|---|---|---|
| C.C=C(C)/C(C)=C/P(C)C | 110.7 ± 0.7 | -2.9 ± 0.7 |  |

# C/C=C/O.CP(C)C

| product | barrier (kcal/mol) | reaction energy (kcal/mol) | kind |
|---|---|---|---|
| C.C/C=C/OP(C)C | 74.0 ± 0.6 | -10.2 ± 0.6 |  |
| CCC(O)CP(C)C | 89.1 ± 0.6 | -21.5 ± 0.6 | addition |
| CC(CO)CP(C)C | 96.1 ± 0.6 | -18.2 ± 0.6 | addition |
| C/C=C/CP(C)C.O | 96.7 ± 0.6 | -9.0 ± 0.6 |  |
| CC1CCP(C)C1.O | 98.6 ± 0.6 | -24.3 ± 0.6 |  |

# C/C=C\OC(F)(F)F.C=CO

| product | barrier (kcal/mol) | reaction energy (kcal/mol) | kind |
|---|---|---|---|
| CC(CC=O)COC(F)(F)F | 33.2 ± 0.8 | -32.0 ± 0.8 | addition |
| C=C[C@H](OC(F)(F)F)[C@H](C)O | 38.9 ± 0.8 | -21.8 ± 0.8 | addition |
| C=COC(C)COC(F)(F)F | 53.3 ± 0.8 | -15.6 ± 0.8 | addition |